Isomers, calculated energies in eV (gas phase, electronic energies; best shapes found; machine-learned potential)

| isomer | energy |
|---|---|
| CC1=NOC(Cl)C1 | 0.00 |
| CC(/C=C/Cl)=N\O | 0.63 ± 0.02 |
| CC(/C=C/Cl)=[NH+]/[O-] | 0.92 ± 0.02 |
| CC(/C=C/Cl)N=O | 1.48 ± 0.02 |

| isomer | energy |
|---|---|
| C/C=C(C)\C(=C/Br)CC | 0.00 |
| CCC1=C(CC)C(Br)C1 | 0.10 ± 0.03 |
| C=C(CC)/C(=C\Br)CC | 0.12 ± 0.03 |
| CC/C(=C/Br)C1(C)CC1 | 0.36 ± 0.03 |

| isomer | energy |
|---|---|
| CCCNC(=N)N[SiH3] | 0.00 |
| CC(CN)/C(N)=N/[SiH3] | 0.16 ± 0.02 |
| CC(CN)C(=N)N[SiH3] | 0.19 ± 0.02 |
| CC(CN[SiH3])C(=N)N | 0.21 ± 0.02 |
| C[C@@H]1CN[C@]1(N)N[SiH3] | 0.82 ± 0.02 |

| isomer | energy |
|---|---|
| NCC(=O)CC(=S)C=S | 0.00 |
| NC[C@@]12CC(=S)[C@@H](O1)S2 | 0.57 ± 0.03 |
| NCC1([S-])CC(=S)C=[O+]1 | 1.33 ± 0.09 |